Addition, calculated (electronic energies, gas phase; relative to separate molecules; closed-shell steps only; machine-learned potential)

(barrier, reaction energy; kcal/mol)
C=CO.CC#CCS(=O)(=O)Cl | C/C=C(/CC=O)CS(=O)(=O)Cl | 29.1 ± 0.8 | -46.4 ± 0.8
Br.O=S(=O)(Cl)Cc1cccs1 | O=S(=O)(Cl)CC1(Br)CC=CS1 | 33.5 ± 0.8 | 5.2 ± 0.8
CC(O)C#N.FC1CNC1=S | CC(O)C(=N)SC1=C(F)CN1 | 36.9 ± 0.9 | 9.5 ± 0.8
C=C=CC(=S)Br.COC1(Cl)CS1 | C=C(/C=C(\S)Br)[C@@H]1S[C@@]1(Cl)OC | 41.0 ± 0.8 | -30.2 ± 0.8
C=CC=C.N#CCS(=O)(=O)Cl | C=CC(C)OS(=O)(Cl)=CC#N | 44.0 ± 0.8 | 20.0 ± 0.8
CC(=O)NCS(=O)(=O)Cl.O=CO | C/C(=N/CS(=O)(=O)Cl)OC(O)O | 47.1 ± 0.8 | 16.1 ± 0.8
N#CCCS(=O)(=O)Cl.c1cc[nH]c1 | N#CCCS(=O)(O)(Cl)n1cccc1 | 57.2 ± 0.9 | 41.5 ± 0.9
C1=CCC=C1.O=S(=O)(Cl)CCl | O=S(Cl)(=CCl)OC1CC=CC1 | 60.2 ± 0.8 | 30.7 ± 0.8
C=CCS(=O)(=O)Cl.C=CN(C)C | C=CC=S(=O)(Cl)OCCN(C)C | 62.9 ± 0.9 | 30.8 ± 0.8
COc1ccc(CS(=O)(=O)Cl)cc1.P | COc1ccc(CS(=O)(O)(P)Cl)cc1 | 67.5 ± 2.2 | 20.9 ± 1.0